Computed reactant, transition state and product (electronic energies, gas phase; from a machine-learned potential, ±0.6 kcal/mol)

CCc1ccncc1 → C1=CC2(C=CN1)CC2

17
reactant, positions in Å
C -0.71 -0.30 1.34
C -1.67 -1.41 0.85
C 0.14 0.25 0.24
C -0.28 1.32 -0.54
C 0.52 1.77 -1.58
N 1.71 1.23 -1.89
C 2.11 0.21 -1.14
C 1.37 -0.31 -0.08
H -1.29 0.51 1.79
H -0.07 -0.69 2.13
H -2.71 -1.14 1.02
H -1.49 -2.35 1.36
H -1.54 -1.58 -0.22
H -1.23 1.81 -0.35
H 0.21 2.61 -2.19
H 3.07 -0.22 -1.39
H 1.76 -1.14 0.49

17
transition state, 91.8 kcal/mol above the reactant
C -0.81 -0.33 1.60
C -1.03 -0.95 0.20
C 0.11 0.35 0.70
C -0.28 1.51 -0.09
C -0.00 1.33 -1.40
N 0.58 0.12 -1.79
C 1.62 -0.27 -0.94
C 1.43 -0.17 0.39
H -1.65 0.25 1.98
H -0.38 -1.00 2.33
H -2.01 -0.71 -0.20
H -0.72 -1.99 0.17
H -0.32 -0.57 -0.98
H -0.83 2.34 0.33
H -0.34 1.99 -2.18
H 2.46 -0.77 -1.40
H 2.10 -0.55 1.15

17
product, 34.4 kcal/mol relative to the reactant
C -0.30 0.30 1.98
C -1.20 -0.77 1.43
C -0.24 -0.06 0.51
C -0.79 0.90 -0.48
C -0.19 1.11 -1.66
N 1.01 0.49 -2.01
C 1.48 -0.53 -1.19
C 0.93 -0.80 0.00
H -0.74 1.25 2.24
H 0.53 -0.00 2.60
H -2.25 -0.54 1.33
H -0.98 -1.80 1.68
H 1.22 0.43 -2.99
H -1.69 1.44 -0.25
H -0.58 1.81 -2.38
H 2.34 -1.07 -1.57
H 1.37 -1.58 0.61

Bond lengths, start to saddle to product (Å; atoms in order): C2-H13 1.09, 1.43, 5.19; C2-C3 2.53, 1.80, 1.51; N6-H13 4.62, 1.39, 1.00